Lowest calculated barriers found (gas phase, no zero-point energy; reactants and products apart; closed-shell steps only)

reaction, barrier, reaction energy (kcal/mol)
C=C[C@@]1(N)C[C@H]1C#COC -> COC1=C=CCC(N)=CC1 | 17 ± 1 | -26 ± 1
C=C[C@@]1(N)C[C@H]1C#COC -> C=C=C(N)CC=C=COC | 40 ± 1 | -4 ± 1
C=C[C@@]1(N)C[C@H]1C#COC -> C=C/C(N)=C\C=C=COC | 67 ± 1 | -25 ± 1
C=C[C@@]1(N)C[C@H]1C#COC -> COC#C[C@@H]1C[C@@]12N[C@H]2C | 80 ± 1 | 16 ± 1
C=C=CCOC(CC)NC -> C=CC=C.CCC(=O)NC | 41 ± 1 | -29 ± 1
C=C=CCOC(CC)NC -> C=CC(=C)OC(CC)NC | 70 ± 1 | -17 ± 1
C=C=CCOC(CC)NC -> C#CCOC(C)(CC)NC | 105 ± 1 | 3 ± 1
C=CN(NC)C(Cl)CO -> C/C=N/C(Cl)CO.C=N | 51 ± 1 | -7 ± 1
C=CN(NC)C(Cl)CO -> CNC/C=N/C(Cl)CO | 60 ± 2 | -18 ± 1
C=CN(NC)C(Cl)CO -> CNN1[C@@H](Cl)CO[C@@H]1C | 60 ± 1 | -11 ± 1
C=CN(NC)C(Cl)CO -> C=CN(NC)C(=C)Cl.O | 76 ± 1 | 16 ± 1
C=CN(NC)C(Cl)CO -> C=C=NC(Cl)CO.CN | 79 ± 1 | 6 ± 1
C=CN(NC)C(Cl)CO -> C=CN(CCl)NC.C=O | 104 ± 1 | 22 ± 1
C[C@@H]1O[C@@H]([SiH3])N2OC=C12 -> C[C@@H]1O[C@@H]([SiH3])N=C1C=O | 7 ± 1 | -75 ± 1
C/C=C/C#CC(O)ON -> C/C=C/C#CC=O.NO | 50 ± 1 | 13 ± 1
C/C=C/C#CC(O)ON -> C/C=C/C=C=CO.N=O | 51 ± 1 | 30 ± 1
Cc1n[nH][nH]n(N=S)o1.FC(=S)C1CC1 -> Cc1n[nH][nH]n(N(S)SC(F)=C2CC2)o1 | 43 ± 1 | 18 ± 1
CC[C@@]1(N)C[C@@H](C=N)[C@@H]1F -> CCC1=C[C@@H](C=N)[C@@H]1F.N | 70 ± 1 | 21 ± 1
CC[C@@]1(N)C[C@@H](C=N)[C@@H]1F -> C#N.CC[C@@]1(N)CC[C@@H]1F | 107 ± 2 | 10 ± 1
N=C1CCN1O.N[C@@H]1S[C@H]1P -> NC1SC1PC1(N)CC[NH+]1[O-] | 46 ± 1 | -6 ± 1
C=C(CS)C(O)=S -> C=C(CS)C(=O)S | 30 ± 1 | -1 ± 1
C=C(CS)C(O)=S -> C=C1CSC1(O)S | 46 ± 1 | 16 ± 1
C=C(CS)C(O)=S -> CC1(C(=O)S)CS1 | 54 ± 1 | -6 ± 1
C=C(CS)C(O)=S -> C=C=C(O)S.C=S | 65 ± 1 | 62 ± 1
C=C(C)C(N)C(C)=O -> C=C=O.CC(C)=CN | 63 ± 1 | 24 ± 1
C=C(C)C(N)C(C)=O -> CC(=O)[C@@]1(N)C[C@@H]1C | 64 ± 1 | 3 ± 1
C=C(C)C(N)C(C)=O -> C=C(C)/C(N)=C(/C)O | 66 ± 1 | 10 ± 1
C=C(C)C(N)C(C)=O -> C=C1CO[C@@H](C)[C@@H]1N | 82 ± 2 | 7 ± 1
CC(=C=S)C(C)=C=CF -> CC1=C(C)/C(=C\F)C1=S | 22 ± 1 | -18 ± 1
CC(=C=S)C(C)=C=CF -> C=C=C=CF.CC#CS | 67 ± 1 | 51 ± 1
O[C@@H]1C[C@@H](Cl)[C@](F)(Cl)C1 -> F[C@@]1(Cl)CC=C[C@H]1Cl.O | 67 ± 1 | 12 ± 1
O[C@@H]1C[C@@H](Cl)[C@](F)(Cl)C1 -> C[C@@H](Cl)[C@](F)(Cl)CC=O | 85 ± 1 | 6 ± 1
O[C@@H]1C[C@@H](Cl)[C@](F)(Cl)C1 -> C[C@@](F)(Cl)[C@H](Cl)CC=O | 87 ± 1 | 6 ± 1